Computed reactant, transition state and product (gas phase, electronic energies; ±0.6 kcal/mol)

C=CS(=O)(=O)CCCN → O=S1(=O)CCCNCC1

Reactant (Å):
C 0.1 1.0 -0.3
C 0.7 -0.4 -0.6
S -0.6 -1.6 -0.9
O 0.1 -2.8 -1.3
O -1.6 -1.0 -1.8
C -1.3 -1.8 0.7
C -2.6 -1.5 0.9
C 1.2 2.0 -0.1
N 2.1 1.6 1.0
H -0.5 0.9 0.7
H -0.6 1.3 -1.1
H 1.3 -0.8 0.1
H 1.2 -0.3 -1.6
H -0.6 -2.3 1.4
H -3.2 -1.1 0.1
H -3.0 -1.7 1.9
H 0.7 3.0 0.2
H 1.7 2.2 -1.0
H 2.6 2.4 1.3
H 2.8 0.9 0.7

Transition state (Å), 41.3 kcal/mol above it:
C 0.1 1.1 -1.1
C 0.6 -0.3 -1.5
S -0.5 -1.6 -0.9
O 0.1 -2.8 -1.3
O -1.8 -1.2 -1.3
C -0.3 -1.5 0.8
C -0.8 -0.2 1.4
C 0.6 1.6 0.3
N 0.5 0.6 1.4
H -0.9 1.1 -1.1
H 0.5 1.8 -1.8
H 1.6 -0.5 -1.2
H 0.5 -0.4 -2.6
H -0.6 -2.4 1.3
H -1.6 0.3 0.9
H -1.1 -0.3 2.5
H 0.1 2.5 0.6
H 1.7 1.8 0.3
H 0.7 1.0 2.3
H 0.9 -0.5 1.1

Product (Å), at -15.3 kcal/mol:
C 0.1 1.2 -1.1
C 0.7 -0.2 -1.4
S -0.4 -1.5 -0.9
O 0.3 -2.7 -1.4
O -1.7 -1.2 -1.3
C -0.3 -1.5 0.9
C -0.5 -0.2 1.5
C 0.5 1.7 0.3
N 0.6 0.7 1.3
H -1.0 1.1 -1.2
H 0.4 1.9 -1.8
H 1.7 -0.3 -1.0
H 0.7 -0.3 -2.5
H -1.1 -2.2 1.1
H -1.5 0.3 1.1
H -0.7 -0.3 2.6
H -0.2 2.5 0.6
H 1.5 2.2 0.2
H 0.9 1.1 2.2
H 0.6 -2.0 1.2

Changing bonds at start, saddle and product (Å; atoms numbered as listed): N9–H20 1.01, 1.20, 2.63; C6–H20 4.93, 1.59, 1.09; C7–N9 5.63, 1.52, 1.46


C[C@](N)(C=O)S[C@](C)(N)CN → C=C(N)C=O.CC(N)(S)CN

Reactant (Å):
C 0.2 -2.6 -1.5
C 0.5 -1.2 -1.1
N 0.6 -0.3 -2.2
C 1.8 -1.2 -0.4
O 2.7 -0.4 -0.5
S -0.8 -0.8 0.2
C -0.8 1.0 0.6
C -1.9 1.1 1.6
N -1.1 1.9 -0.5
C 0.6 1.5 1.1
N 1.1 0.8 2.3
H 1.0 -3.0 -2.2
H -0.8 -2.6 -2.1
H 0.1 -3.3 -0.7
H -0.3 -0.0 -2.6
H 1.2 0.5 -2.0
H 1.9 -2.0 0.4
H -2.8 0.8 1.2
H -1.7 0.5 2.5
H -2.0 2.1 1.9
H -2.0 1.5 -1.0
H -0.4 1.9 -1.2
H 0.4 2.6 1.4
H 1.3 1.5 0.3
H 1.1 -0.2 2.2
H 0.5 1.0 3.1

Transition state (Å), 41.6 kcal/mol above it:
C 1.0 -1.7 -1.9
C 1.9 -1.1 -1.1
N 2.3 0.1 -1.2
C 2.3 -1.7 0.2
O 3.0 -1.2 1.0
S -0.9 -1.2 0.4
C -1.5 0.6 0.5
C -2.0 0.8 2.0
N -2.6 0.8 -0.4
C -0.4 1.5 0.2
N 0.8 1.4 1.0
H 1.0 -2.8 -1.9
H 0.8 -1.3 -2.9
H -0.0 -1.5 -1.2
H 2.0 0.7 -2.0
H 2.6 0.6 -0.4
H 1.8 -2.7 0.4
H -2.8 0.1 2.2
H -1.2 0.6 2.7
H -2.4 1.8 2.1
H -3.4 0.2 -0.2
H -2.3 0.6 -1.3
H -0.8 2.6 0.3
H -0.1 1.4 -0.9
H 0.9 0.4 1.3
H 0.7 2.0 1.9

Product (Å), at +7.9 kcal/mol:
C 1.7 -1.8 -2.6
C 2.1 -1.1 -1.5
N 2.3 0.2 -1.4
C 2.3 -1.8 -0.2
O 2.6 -1.3 0.8
S -1.2 -1.2 0.9
C -1.7 0.6 0.8
C -2.0 1.0 2.3
N -2.8 0.9 -0.0
C -0.5 1.4 0.3
N 0.8 1.3 1.0
H 1.7 -2.9 -2.5
H 1.6 -1.4 -3.5
H -1.0 -1.3 -0.4
H 2.0 0.8 -2.2
H 2.2 0.7 -0.5
H 2.2 -2.9 -0.3
H -2.9 0.5 2.6
H -1.2 0.8 2.9
H -2.2 2.1 2.3
H -3.6 0.4 0.3
H -2.6 0.7 -1.0
H -0.8 2.4 0.3
H -0.3 1.1 -0.7
H 1.0 0.3 1.3
H 0.8 1.8 1.9

Changing bonds at start, saddle and product (Å; atoms numbered as listed): C1–H14 1.09, 1.24, 3.51; C2–S6 1.87, 3.16, 4.12; S6–H14 2.75, 1.88, 1.34


F[C@]1(S)N[C@@H]2CN2S1 → F.S=C1NC2CN2S1 (loss of hydrogen fluoride)

Reactant (Å):
F -1.7 -0.7 -0.2
C -1.0 0.4 0.4
S -2.2 1.6 0.8
N -0.0 0.9 -0.5
C 1.2 0.2 -0.4
C 1.3 -1.3 -0.3
N 1.4 -0.4 0.9
S -0.0 -0.2 1.8
H -3.2 0.7 1.1
H -0.4 1.1 -1.4
H 2.1 0.8 -0.7
H 0.4 -1.8 -0.5
H 2.2 -1.8 -0.6

Transition state (Å), 23.9 kcal/mol above it:
F -1.8 -0.9 -0.1
C -0.8 0.7 0.6
S -2.3 1.5 0.8
N 0.0 1.0 -0.4
C 1.3 0.2 -0.4
C 1.1 -1.3 -0.3
N 1.4 -0.4 0.9
S 0.1 -0.0 1.9
H -2.7 0.3 0.3
H -0.4 1.4 -1.2
H 2.1 0.7 -0.8
H 0.1 -1.6 -0.3
H 1.9 -1.9 -0.6

Product (Å), at -19.9 kcal/mol:
F -2.2 1.1 -2.1
C -0.8 0.7 0.8
S -2.3 1.2 0.9
N -0.1 0.4 -0.3
C 1.2 -0.2 -0.2
C 1.2 -1.5 0.4
N 1.5 -0.3 1.2
S 0.2 0.3 2.1
H -2.5 1.3 -1.2
H -0.6 0.5 -1.2
H 1.9 0.2 -0.9
H 0.3 -2.0 0.6
H 2.1 -2.2 0.3

Bond lengths, start to saddle to product (Å; atoms in order): F1–C2 1.41, 2.04, 3.22; S3–H9 1.34, 1.42, 2.11; F1–H9 2.47, 1.51, 0.95